Calculated relative energies of isomers, kcal/mol (gas phase, no zero-point energy; best shapes found; from a machine-learned potential, ±0.6 kcal/mol)

C=C1OCSC1(C)CC  0.0
C[C@@H]1[C@]2(C)OCS[C@]12C  9.0
C=C1[C@@H](C)[C@@]1(C)SCO  29.8
C=C1[C@H](C)[C@]1(C)OCS  39.3

---

OCCC1=CCCS1  0.0
C1C[C@@H]2SCC[C@H]2O1  3.2
C/C=C\C(=S)CCO  16.0
C=CCC(=S)CCO  18.2
OCCC(=S)C1CC1  19.2